Calculated reactions, lowest barriers found (gas phase, electronic energies; relative to separate molecules; products apart, ions in contact; closed-shell steps only; from a machine-learned potential)

reaction, barrier, reaction energy (kcal/mol)
C=C(CCO)[SiH2]C -> C=C1CCO[SiH]1C.[H][H] | 40.3 ± 0.5 | -10.3 ± 0.5
C=C(CCO)[SiH2]C -> C=C(C)[SiH2]C.C=O | 45.0 ± 0.5 | +18.6 ± 0.5
C=C(CCO)[SiH2]C -> C[SiH2]C1(C)CCO1 | 67.2 ± 0.5 | +10.0 ± 0.5
C=C(CCO)[SiH2]C -> C=CC(=C)[SiH2]C.O | 68.6 ± 0.5 | +8.7 ± 0.5
C=C(CCO)[SiH2]C -> C[SiH2]C1CCOC1 | 68.7 ± 0.5 | -7.0 ± 0.5
C=C(CCO)[SiH2]C -> C=C(CC=O)[SiH2]C.[H][H] | 93.8 ± 0.5 | +24.9 ± 0.5
COCC(C)(F)C=S -> C/[O+]=C/C(C)(F)C[S-] | 59.5 ± 0.6 | +46.1 ± 2.1
COCC(C)(F)C=S -> C[C@]1(F)COC[C@@H]1S | 60.0 ± 0.6 | -18.6 ± 0.6
COCC(C)(F)C=S -> CO/C=C(/C)C=S.F | 60.1 ± 0.6 | +4.0 ± 0.6
COCC(C)(F)C=S -> C=C(C=S)COC.F | 61.2 ± 0.6 | +9.9 ± 0.6
COCC(C)(F)C=S -> COCC(C)=C=S.F | 69.1 ± 0.6 | +13.3 ± 0.6
COCC(C)(F)C=S -> COC(C)(C=S)CF | 75.3 ± 0.6 | +2.5 ± 0.6
CC[C@](O)(S)[C@H](C)ON -> CCC(=S)C(C)ON.O | 38.8 ± 0.6 | +10.6 ± 0.6
CC[C@](O)(S)[C@H](C)ON -> CCC(=O)C(C)ON.S | 46.6 ± 0.6 | +7.9 ± 0.6
CC[C@](O)(S)[C@H](C)ON -> C/C=C(\O)C(C)ON.S | 51.5 ± 0.6 | +16.6 ± 0.6
CC[C@](O)(S)[C@H](C)ON -> C/C=C(/S)C(C)ON.O | 74.3 ± 0.6 | +13.9 ± 0.6
CC(N=O)C(C)(C)S -> CC1[NH+]([O-])SC1(C)C | 25.8 ± 2.1 | +13.8 ± 0.6
CC(N=O)C(C)(C)S -> C/C=N/O.CC(C)=S | 34.2 ± 0.6 | +3.7 ± 0.6
CC(N=O)C(C)(C)S -> C/C=N\O.C=C(C)S | 47.4 ± 0.6 | +8.2 ± 0.6
CC(N=O)C(C)(C)S -> CC(C)=C(C)N=O.S | 62.0 ± 0.6 | +13.8 ± 0.6
CC(N=O)C(C)(C)S -> C/C(=N\O)C(C)(C)S | 65.6 ± 0.6 | -18.5 ± 0.6
NCC1(Br)CPC1 -> Br.NCC1=CPC1 | 46.2 ± 0.5 | +24.8 ± 0.5
NCC1(Br)CPC1 -> C=C(Br)CN.C=P | 70.8 ± 2.1 | +35.1 ± 0.5
COC(C)=S.Cl[C@H]1CO[C@@H]1Br -> CO/C(C)=[S+]\CC(Cl)C=O.[Br-] | 31.6 ± 0.8 | +5.4 ± 0.9
C[C@H]1N=N[C@H](C[SiH3])O1 -> C=C/N=N\C(C)O[SiH3] | 42.5 ± 0.6 | +4.3 ± 0.6
C[C@H]1N=N[C@H](C[SiH3])O1 -> CC1=[NH+][N-]C(C[SiH3])O1 | 60.3 ± 0.6 | +23.0 ± 0.6
C[C@H]1N=N[C@H](C[SiH3])O1 -> CC(O)/N=N\C=C\[SiH3] | 65.4 ± 0.6 | +25.2 ± 0.6
C[C@H]1N=N[C@H](C[SiH3])O1 -> C[SiH3].Cc1nnco1 | 66.9 ± 0.6 | -6.1 ± 0.6
C[C@H]1N=N[C@H](C[SiH3])O1 -> C=C/N=N\C(O)C[SiH3] | 69.0 ± 0.6 | +27.9 ± 0.6
C[C@H]1N=N[C@H](C[SiH3])O1 -> C.[SiH3]Cc1nnco1 | 69.6 ± 0.6 | -6.0 ± 0.6
CN1SC2=C1CCOC2 -> C/N=C1\CCOCC1=S | 20.1 ± 2.1 | -16.1 ± 0.7
CN1SC2=C1CCOC2 -> C/[N+]([S-])=C1/C=COCC1 | 63.4 ± 0.6 | -16.8 ± 0.7
CN1SC2=C1CCOC2 -> C=[NH+]C1=C([S-])COCC1 | 66.7 ± 0.6 | -16.6 ± 0.6
CN1SC2=C1CCOC2 -> C=CC1=C(CO)SN1C | 77.3 ± 0.6 | +3.8 ± 0.7
[BH3-][N+]#CCC#C -> B/N=C\CC#C | 21.4 ± 0.4 | -22.3 ± 0.4
[BH3-][N+]#CCC#C -> [BH3-][N+]#CC1C=C1 | 70.6 ± 0.4 | +13.6 ± 0.4
[BH3-][N+]#CCC#C -> [BH3-][N+]#CC=C=C | 102.6 ± 0.4 | -4.5 ± 0.4
C=C(CC(C)=C=C=O)OC -> C=C1CC(C)(OC)C1=C=O | 53.4 ± 0.4 | -4.7 ± 0.4
C=C(CC(C)=C=C=O)OC -> C=C(/C=C(\C)C=C=O)OC | 58.4 ± 0.4 | -15.2 ± 0.4
C=C(CC(C)=C=C=O)OC -> CO[C@]12COC#C[C@@]1(C)C2 | 72.9 ± 0.4 | +65.8 ± 0.4
C=C(CC(C)=C=C=O)OC -> C=C1CC(OC)CC1=C=O | 73.1 ± 2.0 | -22.9 ± 0.4
CC(S)(Cl)/C(=N/C=O)PO -> C[C@](S)(Cl)[C@H](/N=C\O)P=O | 23.7 ± 0.7 | -6.6 ± 0.7
CC(S)(Cl)/C(=N/C=O)PO -> CC(S)(Cl)C1=NC(O)[PH]1=O | 29.3 ± 0.7 | +5.6 ± 0.7
CC(S)(Cl)/C(=N/C=O)PO -> CC(S)(Cl)C(/N=C\O)=P/O | 30.7 ± 0.7 | -3.7 ± 0.7
CC(S)(Cl)/C(=N/C=O)PO -> C[C@](S)(Cl)[C@@H]1N(C=O)P1O | 48.1 ± 2.1 | -10.3 ± 0.7
CC(S)(Cl)/C(=N/C=O)PO -> CC(=S)/C(=N/C=O)PO.Cl | 48.2 ± 0.7 | +8.9 ± 0.7
CC(S)(Cl)/C(=N/C=O)PO -> CC(S)(Cl)C1=NCOP1O | 66.8 ± 0.7 | -29.1 ± 0.7
C/C=C\ONC.O=c1oscc1O -> CNOC[C@H](C)[C@H]1SOC(=O)C1=O | 36.9 ± 0.9 | -15.9 ± 0.9
C/C=C\ONC.O=c1oscc1O -> C=C[C@H](ONC)[C@]1(O)CSOC1=O | 37.8 ± 1.0 | -10.4 ± 0.9